Calculated reactions, lowest barriers found (electronic energies, gas phase; relative to the pair in contact; products in contact)

Start: CSCCBr.[F-]
→ CSCCF.[Br-]: barrier 6.8 ± 0.5 kcal/mol, reaction energy -28.5 ± 0.5 kcal/mol  (substitution at carbon)
→ CF.[S-]CCBr: barrier 26.7 ± 0.4 kcal/mol, reaction energy 3.1 ± 0.4 kcal/mol  (substitution at carbon)
→ C[S-].FCCBr: barrier 32.6 ± 0.4 kcal/mol, reaction energy 8.8 ± 0.4 kcal/mol  (substitution at carbon)

Start: OCCCCBr.[F-]
→ OCCCCF.[Br-]: barrier 10.2 ± 0.6 kcal/mol, reaction energy -20.8 ± 0.6 kcal/mol  (substitution at carbon)
→ FCCCCBr.[OH-]: barrier 51.5 ± 0.5 kcal/mol, reaction energy 38.8 ± 0.5 kcal/mol  (substitution at carbon)
→ C=C.OCCF.[Br-]: barrier 95.1 ± 0.6 kcal/mol, reaction energy 3.5 ± 0.6 kcal/mol  (loss of bromide)

Start: CC(=O)CCCBr.C[O-]
→ C=C([O-])CCCBr.CO: barrier 2.9 ± 0.6 kcal/mol, reaction energy -12.9 ± 0.6 kcal/mol  (hydrogen transfer between molecules)
→ CC(=O)CC[CH-]Br.CO: barrier 5.5 ± 0.6 kcal/mol, reaction energy 4.4 ± 0.6 kcal/mol  (hydrogen transfer between molecules)
→ C=CCC(C)=O.CO.[Br-]: barrier 10.0 ± 0.6 kcal/mol, reaction energy -47.5 ± 0.7 kcal/mol  (loss of bromide)

Start: C=[N+]([O-])[O-].N#CCC1CO1
→ N#CCC([O-])CC[N+](=O)[O-]: barrier 18.3 ± 0.7 kcal/mol, reaction energy -24.6 ± 0.7 kcal/mol
→ C[N+](=O)[O-].N#C[CH-]C1CO1: barrier 19.8 ± 0.7 kcal/mol, reaction energy 11.3 ± 0.7 kcal/mol  (hydrogen transfer between molecules)
→ C=[N+]([O-])OCC([O-])CC#N: barrier 20.0 ± 0.7 kcal/mol, reaction energy 2.2 ± 0.7 kcal/mol
→ N#CCC(C[O-])C[N+](=O)[O-]: barrier 24.3 ± 0.7 kcal/mol, reaction energy -15.7 ± 0.7 kcal/mol
→ C=[N+]([O-])OC(C[O-])CC#N: barrier 25.9 ± 0.7 kcal/mol, reaction energy 7.6 ± 0.7 kcal/mol
→ C=CCC#N.C=O.O=N[O-]: barrier 39.8 ± 0.7 kcal/mol, reaction energy -19.1 ± 0.7 kcal/mol  (loss of formaldehyde)
→ C=[N+]([O-])OCC1CO1.[C-]#N: barrier 54.7 ± 0.7 kcal/mol, reaction energy 28.9 ± 0.7 kcal/mol  (substitution at carbon)
→ N#CCC1COC[N+]1([O-])[O-]: barrier 63.0 ± 2.2 kcal/mol, reaction energy -6.0 ± 0.7 kcal/mol
→ C=C([O-])CC#N.C[N+](=O)[O-]: barrier 63.5 ± 2.1 kcal/mol, reaction energy -22.9 ± 0.7 kcal/mol
→ N#CCC([O-])OCCN=O: barrier 73.6 ± 0.7 kcal/mol, reaction energy -27.3 ± 0.7 kcal/mol

Start: CC(Br)c1ccc(C#N)cc1.[OH-]
→ C[C-](Br)c1ccc(C#N)cc1.O: barrier 4.8 ± 0.9 kcal/mol, reaction energy -9.6 ± 0.8 kcal/mol  (hydrogen transfer between molecules)
→ CC(Br)c1[c-]cc(C#N)cc1.O: barrier 6.3 ± 0.8 kcal/mol, reaction energy 3.9 ± 0.9 kcal/mol  (hydrogen transfer between molecules)
→ CC(O)c1ccc(C#N)cc1.[Br-]: barrier 8.2 ± 0.8 kcal/mol, reaction energy -47.2 ± 0.9 kcal/mol  (substitution at carbon)
→ C=Cc1ccc(C#N)cc1.O.[Br-]: barrier 8.3 ± 0.8 kcal/mol, reaction energy -42.2 ± 0.9 kcal/mol  (loss of bromide)
→ CC(Br)c1c[c-]c(C#N)cc1.O: barrier 11.3 ± 0.8 kcal/mol, reaction energy 5.7 ± 0.8 kcal/mol  (hydrogen transfer between molecules)

Start: COC(C)Br.[F-]
→ COC(C)F.[Br-]: barrier 3.1 ± 0.5 kcal/mol, reaction energy -33.1 ± 0.5 kcal/mol  (substitution at carbon)
→ C=COC.F.[Br-]: barrier 8.7 ± 0.4 kcal/mol, reaction energy -19.5 ± 0.5 kcal/mol  (loss of bromide)
→ CC=O.CF.[Br-]: barrier 19.2 ± 0.5 kcal/mol, reaction energy -25.6 ± 0.6 kcal/mol  (loss of bromide)
→ CC(C)=O.F.[Br-]: barrier 50.1 ± 2.0 kcal/mol, reaction energy -59.1 ± 0.6 kcal/mol  (loss of bromide)